Hydrogen shift, calculated reaction energy (gas phase, electronic energies; closed-shell steps only)

reaction energy in kcal/mol
CC1[NH+]=CC([S-])=P1 | CC1N=CC(=S)P1 | -5.6 ± 2.1
OC1=NNCC=C1 | OC1C=C[CH-][NH+]=N1 | 16.0 ± 0.5
NC[C@H]1CCN[C@@H]1O | NC[C-]1CC[NH2+]C1O | 66.0 ± 0.6
CC1SN(CN)NCNC1=O | CC1SN(CN)[NH2+]CN=C1[O-] | 32.5 ± 0.8
C#CCc1ccccc1 | C#C/C=C1/C=CC=CC1 | 24.5 ± 0.4
NC1(CO)SCNC1=S | NC1(CO)[SH+]CN=C1[S-] | 40.2 ± 0.6
CC1[SiH2]PC1=C=O | C[C@H]1[SiH-]P[C@@H]1C#[O+] | 45.5 ± 0.5
CC1CC(C#N)=CO1 | CC1=[O+][CH-]C(C#N)C1 | 51.6 ± 0.6
CC1(O)OCC2=CCCN1O2 | CC1(O)OC=C2[CH-]CCN1[OH+]2 | 85.1 ± 0.8
C=C=C1N[SiH2]C=C1N | C=C=C1[N-][SiH2]CC1=[NH2+] | 40.6 ± 0.6
C/C=C1\C(=C/O)NCC1C | C/C=C1\C(=C/O)[NH2+]C[C-]1C | 66.8 ± 0.7
CC1=CCC(=N)SC1 | CC1=CC=C([NH-])[SH+]C1 | 53.5 ± 0.6